Isomers by computed energy, kJ/mol (gas phase, electronic energies; best shapes found)

C/C=N\C(=O)NC  0
CNC1=NCCO1  31 ± 2
C/N=C1/NCCO1  48 ± 2
CNC(=O)N1CC1  69 ± 2
CN=C=NCCO  118 ± 2

C=C1C(C)CSN1C  0
C/N=C(\C)C(C)C=S  5 ± 2
C=C(NC)C(C)C=S  14 ± 2
C=NC(=C)C(C)CS  19 ± 2
C=C(C)C(=C)N(C)S  67 ± 2
[CH2-][N+]1=C(C)C(C)CS1  113 ± 2
C=C1C(C)C/S1=N\C  189 ± 2

C[C@@H]1[C@@H]2S[C@@H]2S[C@H]1C  0
C[C@@H]1SC=C(S)[C@H]1C  5 ± 2
C[C@@H]1C=C(S)S[C@H]1C  8 ± 2
C/C=C(\C)[C@@H]1S[C@@H]1S  87 ± 2
C=C[C@H](C)[C@@H]1S[C@@H]1S  100 ± 2

CN(C)C(C)(S)C#N  0
CC(=C=NS)N(C)C  139 ± 2
[CH2-]/[N+](C)=C(C)\C=N/S  185 ± 2

CC(S)(C=S)C(=O)C(=N)N  0
N=C(N)C(=O)C(=S)CCS  11 ± 3
N=C(N)C(=O)[C@@]1(S)C[C@H]1S  24 ± 3
N=C(N)C(=O)C(=[SH+])CC[S-]  154 ± 9

C=C1CC=C[C@H](F)[C@@H]1CO  0
C[C@@]12CC=C[C@H](F)[C@@H]1CO2  19 ± 3
C=CC(F)/C=C\CC(C)=O  31 ± 3
C[C@@]12CC=C[C@H](F)[C-]1C[OH+]2  395 ± 3